Computed activation energies (electronic energies, gas phase; closed-shell steps only; from a machine-learned potential, ±0.5 kcal/mol)

B[C@@H](C)[C@:1](O)([CH:2]=O)[CH2:3]C>>BC(C)/[C:1](O)=[CH:3]/C.O=[CH2:2]
broken C1-C2, C3-H4; formed C2-H4
Ea = 68 kcal/mol

B[C@@H](C)[C@@:1](C=O)([OH:2])[CH2:3]C>>BC(C)/[C:1](C=O)=[CH:3]\C.[OH2:2]
broken C1-O2, C3-H4; formed O2-H4
Ea = 71 kcal/mol

* * *

CC([PH2:1])=[C:2]=O>>CC(=[PH:1])[CH:2]=O
broken P1-H3; formed C2-H3
Ea = 49 kcal/mol

C[C:1]([PH2:2])=[C:3]=[O:4]>>C[C:1]([C:3]#[PH2:2])=[O:4]
broken C1-P2, C3-O4; formed C1-O4, P2-C3
Ea = 59 kcal/mol

O=[C:2]=C(P)[CH3:1]>>O=[CH:2]C(P)=[CH2:1]
broken C1-H3; formed C2-H3
Ea = 74 kcal/mol

CC([PH2:1])=[C:2]=[O:3]>>CC1=[PH:1]=[C:2]1[OH:3]
broken P1-H4; formed P1-C2, O3-H4
Ea = 75 kcal/mol